Easiest reactions found, calculated (electronic energies, gas phase; reactants and products apart; closed-shell steps only)

Reactant: CCC(C)(O)PF
Product: C=C(O)CC.FP
Barrier: 54.1 ± 0.5 kcal/mol
Reaction energy: 24.8 ± 0.5 kcal/mol

Reactant: CCC(C)(O)PF
Product: CC/C(C)=P\F.O
Barrier: 55.1 ± 0.5 kcal/mol
Reaction energy: 5.8 ± 0.5 kcal/mol

Reactant: CCC(C)(O)PF
Product: C=C(CC)PF.O
Barrier: 67.6 ± 0.5 kcal/mol
Reaction energy: 14.2 ± 0.5 kcal/mol

Reactant: CCC(C)(O)PF
Product: C/C=C(\C)PF.O
Barrier: 70.4 ± 0.5 kcal/mol
Reaction energy: 12.2 ± 0.5 kcal/mol

Reactant: CCC(C)(O)PF
Product: CC.CC(=O)PF
Barrier: 86.6 ± 0.5 kcal/mol
Reaction energy: 12.3 ± 0.5 kcal/mol

Reactant: CCC(C)(O)PF
Product: C.CCC(=O)PF
Barrier: 90.1 ± 0.5 kcal/mol
Reaction energy: 9.6 ± 0.5 kcal/mol

Reactant: C1=NCCO1.CNC1N=N1
Product: CN[C@H]1NN1[C@@H]1N=CCO1
Barrier: 35.4 ± 0.7 kcal/mol
Reaction energy: -13.2 ± 0.7 kcal/mol

Reactant: C1=NCCO1.CNC1N=N1
Product: CN(/C=N\CCO)C1N=N1
Barrier: 50.3 ± 0.7 kcal/mol
Reaction energy: -4.8 ± 0.7 kcal/mol

Reactant: C1=NCCO1.CNC1N=N1
Product: CNC1=NN1C1NCCO1
Barrier: 51.2 ± 0.7 kcal/mol
Reaction energy: -4.7 ± 0.7 kcal/mol

Reactant: O[C@]12CC=C[C@H](CS1)C2
Product: O=C1CC=CC(CS)C1
Barrier: 49.4 ± 0.7 kcal/mol
Reaction energy: 6.3 ± 0.7 kcal/mol

Reactant: O[C@]12CC=C[C@H](CS1)C2
Product: OC1=CC=CC(CS)C1
Barrier: 60.5 ± 0.6 kcal/mol
Reaction energy: 14.2 ± 0.6 kcal/mol

Reactant: O[C@]12CC=C[C@H](CS1)C2
Product: OC1=CC(CS)C=CC1
Barrier: 67.0 ± 0.6 kcal/mol
Reaction energy: 14.0 ± 0.6 kcal/mol

Reactant: O[C@]12CC=C[C@H](CS1)C2
Product: C1=CC2CSC(=C1)C2.O
Barrier: 85.8 ± 0.7 kcal/mol
Reaction energy: 50.1 ± 0.6 kcal/mol

Reactant: O[C@]12CC=C[C@H](CS1)C2
Product: C/C=C\C1CSC(=O)C1
Barrier: 86.1 ± 0.6 kcal/mol
Reaction energy: 0.4 ± 0.6 kcal/mol

Reactant: O[C@]12CC=C[C@H](CS1)C2
Product: CC1C=CCC(=O)SC1
Barrier: 89.0 ± 0.6 kcal/mol
Reaction energy: 4.3 ± 0.6 kcal/mol

Reactant: C=CC(C)(N)C(=O)O
Product: C/C=C(\C)N.O=C=O
Barrier: 40.8 ± 0.6 kcal/mol
Reaction energy: -11.2 ± 0.6 kcal/mol

Reactant: C=CC(C)(N)C(=O)O
Product: C/C=C(/C)N.O=C=O
Barrier: 43.4 ± 0.6 kcal/mol
Reaction energy: -12.5 ± 0.6 kcal/mol

Reactant: C=CC(C)(N)C(=O)O
Product: C=CC1(C)NC1(O)O
Barrier: 67.2 ± 0.6 kcal/mol
Reaction energy: 31.8 ± 0.6 kcal/mol

Reactant: C=CC(C)(N)C(=O)O
Product: C=CC(=C)C(=O)O.N
Barrier: 70.0 ± 0.6 kcal/mol
Reaction energy: 13.3 ± 0.6 kcal/mol

Reactant: C=CC(C)(N)C(=O)O
Product: CC1(N)CCOC1=O
Barrier: 74.0 ± 0.6 kcal/mol
Reaction energy: -10.2 ± 0.6 kcal/mol

Reactant: C=CC(C)(N)C(=O)O
Product: C=CC(C)N.O=C=O
Barrier: 75.9 ± 0.6 kcal/mol
Reaction energy: -5.1 ± 0.6 kcal/mol

Reactant: NC(N)CC=S.NC1=CC(N)C1
Product: N=C1C[C@H](N)[C@H]1[C@@H](S)CC(N)N
Barrier: 8.6 ± 0.8 kcal/mol
Reaction energy: -28.5 ± 0.8 kcal/mol

Reactant: O=C(C#CCl)CO
Product: C=O.O=C=C=CCl
Barrier: 46.4 ± 0.5 kcal/mol
Reaction energy: 16.3 ± 0.5 kcal/mol

Reactant: O=C(C#CCl)CO
Product: O=CC(O)C#CCl
Barrier: 47.5 ± 0.5 kcal/mol
Reaction energy: 4.8 ± 0.5 kcal/mol

Reactant: O=C(C#CCl)CO
Product: OC1(C#CCl)CO1
Barrier: 57.5 ± 0.5 kcal/mol
Reaction energy: 21.8 ± 0.5 kcal/mol

Reactant: O=C(C#CCl)CO
Product: C#CCl.C=O.[C-]#[O+]
Barrier: 57.5 ± 0.5 kcal/mol
Reaction energy: 25.4 ± 0.5 kcal/mol

Reactant: O=C(C#CCl)CO
Product: OC1OC1=C=CCl
Barrier: 70.2 ± 0.5 kcal/mol
Reaction energy: 22.0 ± 0.5 kcal/mol

Reactant: O=C(C#CCl)CO
Product: O/C=C(/O)C#CCl
Barrier: 71.0 ± 0.5 kcal/mol
Reaction energy: 8.4 ± 0.5 kcal/mol

Reactant: O=C(C#CCl)CO
Product: O=C1CO/C1=C/Cl
Barrier: 72.9 ± 0.5 kcal/mol
Reaction energy: -9.8 ± 0.5 kcal/mol

Reactant: O=C(C#CCl)CO
Product: O=C1C=C(Cl)OC1
Barrier: 79.3 ± 0.5 kcal/mol
Reaction energy: -39.1 ± 0.5 kcal/mol

Reactant: C=C(OC)C(C)(OC)SC
Product: C=C(OC)C(=C)SC.CO
Barrier: 65.1 ± 0.7 kcal/mol
Reaction energy: 14.4 ± 0.7 kcal/mol

Reactant: C=C(OC)C(C)(OC)SC
Product: CCC(=O)C(C)(OC)SC
Barrier: 75.5 ± 0.7 kcal/mol
Reaction energy: -23.9 ± 0.7 kcal/mol

Reactant: C=C(OC)C(C)(OC)SC
Product: CCC(OC)(SC)C(C)=O
Barrier: 76.2 ± 0.7 kcal/mol
Reaction energy: -24.5 ± 0.7 kcal/mol

Reactant: CC(=O)SN=O.OC/C(O)=N\S
Product: CC(=O)S.O=NS/N=C(/O)CO
Barrier: 17.4 ± 0.8 kcal/mol
Reaction energy: -6.8 ± 0.8 kcal/mol

Reactant: CC(=O)SN=O.OC/C(O)=N\S
Product: C[C@](O)(SN=O)[C@@](O)(CO)N=S
Barrier: 37.3 ± 0.9 kcal/mol
Reaction energy: 14.2 ± 2.2 kcal/mol

Reactant: CC(=O)SN=O.OC/C(O)=N\S
Product: CC(=O)OC/C(O)=N\S.O=NS
Barrier: 38.2 ± 0.9 kcal/mol
Reaction energy: -9.6 ± 0.8 kcal/mol

Reactant: CC(=O)SN=O.OC/C(O)=N\S
Product: CC(O)(OC/C(O)=N\S)SN=O
Barrier: 39.0 ± 0.8 kcal/mol
Reaction energy: -5.3 ± 0.8 kcal/mol